Computed reactions and their energies (gas phase, electronic energies; reactants and products apart; closed-shell steps only; ±0.7 kcal/mol)

C(#[N+][BH3-:2])[CH2:1]c1ccccc1 → C(=N[BH2:2])=[CH:1]c1ccccc1.[H:3][H:4] (loss of hydrogen): broken C1–H3, B2–H4; formed H3–H4; energy change 17.2 kcal/mol

c1cc(C[C:1]#[N+][BH3-:4])[cH:3][cH:2]c1 → C1=C[CH2:2][CH:3]2C(=C1)C[C:1]2=N[BH2:4] (rearrangement): broken B4–H5; formed C1–C3, C2–H5; energy change 21.0 kcal/mol

---

CCS[CH:1]=[O:2].C[C@H]1N[C@H]1[NH:3]O → CCS[C@H:1]([OH:2])[N:3](O)[C@@H]1N[C@@H]1C (addition): broken N3–H4; formed C1–N3, O2–H4; energy change -5.8 kcal/mol

---

C=NC(=[O:1])[C:2](N)(CC)[S:3][CH3:4] → C=N/C([OH:1])=[C:2](/N)CC.[S:3]=[CH2:4] (fragmentation): broken C2–S3, C4–H5; formed O1–H5; energy change 41.1 kcal/mol

C=NC(=O)[C:1](CC)([NH2:2])[S:3]C → C=NC(=O)[C:1](CC)=[NH:2].C[SH:3] (loss of methanethiol): broken C1–S3, N2–H4; formed S3–H4; energy change 21.7 kcal/mol

CS[C:3](N)([C:2](=O)N=[CH2:1])[CH2:4]C → CS/[C:3](N)=[CH:4]/C.O=[C:2]=N[CH3:1] (fragmentation): broken C2–C3, C4–H5; formed C1–H5; energy change 8.3 kcal/mol

C=N[C:1](C(CC)(SC)[NH2:3])=[O:2] → C=N[C@@:1]1([OH:2])[C@@](CC)(SC)[NH:3]1 (rearrangement): broken N3–H4; formed C1–N3, O2–H4; energy change 26.2 kcal/mol

C=NC(=O)[C:1](SC)([NH2:2])[CH2:3]C → C=NC(=O)[C:1](SC)=[NH:2].C[CH3:3] (loss of ethane): broken C1–C3, N2–H4; formed C3–H4; energy change 18.1 kcal/mol

---

C[C@H]1N[CH2:1][N:2]2C[C:3](N)=C[C@H:4]12 → C[C@H]1N/[CH:1]=[N:2]/C[C@@H:3](N)/C=[CH:4]/1 (rearrangement): broken C1–H5, N2–C4; formed C3–H5; energy change 29.2 kcal/mol

C[C@H]1NC[N:1]2[C@@H]1C=C(N)[CH2:2]2 → CC1NC[NH+:1]2C1[CH-]C(N)=[CH:2]2 ([1,2] hydrogen shift): broken C2–H3; formed N1–H3; energy change 44.1 kcal/mol

C[C@H]1NCN2CC([NH2:1])=[CH:2][C@H]12 → C[C@H]1NCN2CC(=[NH:1])[CH2:2][C@H]12 ([1,3] hydrogen shift): broken N1–H3; formed C2–H3; energy change -0.8 kcal/mol

C[C@@H]1[C@@H]2N(C[NH:1]1)C[C:2](N)=[CH:3]2 → C[C@@H]1[C@@H]2N3C[N:1]1[C@H:3]2[C@H:2](N)C3 (rearrangement): broken N1–H4; formed N1–C3, C2–H4; energy change 28.9 kcal/mol

---

CN[N:1](C)[C:2](/C=N/N)(OC)[OH:3] → CN[NH:1]C.CO[C:2](/C=N/N)=[O:3] (fragmentation): broken N1–C2, O3–H4; formed N1–H4; energy change 3.0 kcal/mol

CNN(C)C(OC)([OH:1])/[CH:2]=[N:3]/N → CNN(C)[C@]1(OC)[O:1][C@H:2]1[NH:3]N (rearrangement): broken O1–H4; formed O1–C2, N3–H4; energy change 23.3 kcal/mol

COC(O)(/C=N/N)[N:3](C)[NH:2][CH3:1] → COC(O)(/C=N/N)[NH:3]C.[CH2:1]=[NH:2] (fragmentation): broken C1–H4, N2–N3; formed N3–H4; energy change -1.4 kcal/mol

---

C[C:3](C)(C)[CH2:2]N[CH3:1] → C[CH:3](C)C.[NH+](=[CH2:1])[CH2-:2] (fragmentation): broken C1–H4, C2–C3; formed C3–H4; energy change 51.2 kcal/mol

C[NH:1][CH2:2][C:3](C)(C)C → C[CH:3](C)C.C[N:1]=[CH2:2] (fragmentation): broken N1–H4, C2–C3; formed C3–H4; energy change 19.7 kcal/mol